Computed reactions and their energies (electronic energies, gas phase; ±0.6 kcal/mol)

reactant: C#CCC(=S)C(C)=O
product: C#C/C=C1/SC1(C)O
reaction energy: 11.9 kcal/mol

reactant: C#CCC(=S)C(C)=O
product: C=C=COC(C)=C=S
reaction energy: 31.0 kcal/mol

reactant: C#CCC(=S)C(C)=O
product: C#CCC(=S)C(=C)O
reaction energy: 4.3 kcal/mol